Calculated reaction energies (gas phase, no zero-point energy; reactants and products apart; closed-shell steps only; machine-learned potential)

C#COC(C)Cl.OCC(Br)P12=NC1O2
  C=C(OCC(Br)P12=NC1O2)OC(C)Cl   ΔE = -182 ± 4 kJ/mol  (addition)


C=C1CC(S)(C=O)CO1
  C[C@]12C[C@](C=O)(CO1)S2   ΔE = 25 ± 3 kJ/mol
  C=C1C=C(S)CO1.C=O   ΔE = 103 ± 3 kJ/mol  (loss of formaldehyde)
  C=C1CC(=S)CO1.C=O   ΔE = 117 ± 3 kJ/mol  (loss of formaldehyde)
  C=C(C)OCC(=S)C=O   ΔE = 68 ± 3 kJ/mol
  C=C1CC(S)([C]O)CO1   ΔE = 201 ± 3 kJ/mol
  C=C(CC(=S)C=O)OC   ΔE = 64 ± 3 kJ/mol


CC/N=C/CN.SN1CCCN1
  CCN[C@H](CN)[C@H]1CCNN1S   ΔE = -66 ± 4 kJ/mol  (addition)


CP[C@H](C)[C@H](C)[C@H](C)NO
  CP[C@H](C)[C@H](C)[C@H](C)[NH2+][O-]   ΔE = 81 ± 3 kJ/mol  ([1,2] hydrogen shift)
  CP[C@H](C)[C@H](C)C(C)=N.O   ΔE = -124 ± 3 kJ/mol  (loss of water)


N#CCC1=CC1.[CH2-][S+](C)C
  C[S+](C)CC1(CC#N)[CH-]C1   ΔE = -62 ± 3 kJ/mol  (addition)


CC12CCN1NC2=O
  CC1=C([O-])[NH+]=NCC1   ΔE = 29 ± 9 kJ/mol  (ring opening)
  CC1=NCC1.N=C=O   ΔE = -74 ± 2 kJ/mol  (retro-[2+2] cycloaddition)
  CC12CCN1N=C2O   ΔE = 52 ± 2 kJ/mol  ([1,3] hydrogen shift)
  C=NNC(=O)C(=C)C   ΔE = -57 ± 2 kJ/mol


C#C/C(C)=N\SCCC
  C#CC(C)=N.CCC=S   ΔE = 71 ± 3 kJ/mol
  CCCC=C=C(C)N=S   ΔE = 64 ± 9 kJ/mol  ([1,5] shift of a group)
  CC1CC2=S3(=NC23C)C1   ΔE = 67 ± 3 kJ/mol


C=C/C(=C(/F)Cl)C(C)O
  C[C@H](O)C1=CC[C@]1(F)Cl   ΔE = 11 ± 3 kJ/mol  (ring closure (ring of 4))
  C=CC(C=C)=C(F)Cl.O   ΔE = 53 ± 3 kJ/mol  (loss of water)
  CC1OCC/C1=C(/F)Cl   ΔE = -37 ± 3 kJ/mol
  C=C[C@]1([C@H](F)Cl)C[C@H]1O   ΔE = 32 ± 3 kJ/mol
  C=C/C=C(/F)Cl.CC=O   ΔE = 52 ± 3 kJ/mol  (loss of acetaldehyde)
  C.C=C/C(C=O)=C(/F)Cl   ΔE = 43 ± 3 kJ/mol  (loss of methane)


[BH3-]C(C=[OH+])c1ccc(F)cc1
  BC(CO)c1ccc(F)cc1   ΔE = -64 ± 3 kJ/mol  ([1,3] hydrogen shift)
  BC(O)/C=C1\C=CC(F)=CC1   ΔE = 62 ± 3 kJ/mol


CC1(N)CC(=O)C1
  C=C(O)CC(C)=N   ΔE = -9 ± 2 kJ/mol
  C=C([O-])CC(C)=[NH2+]   ΔE = 126 ± 2 kJ/mol  (ring opening)
  C=C1CC(=O)C1.N   ΔE = 84 ± 2 kJ/mol  (loss of ammonia)
  C=C(N)CC(C)=O   ΔE = -36 ± 2 kJ/mol
  CC(C)(N)C=C=O   ΔE = 4 ± 2 kJ/mol


OC1=CC2=C(C(=S)CC2)C1S
  OC1=C(S)C2C(=S)CCC2=C1   ΔE = 36 ± 3 kJ/mol  ([1,5] hydrogen shift)
  OC1C=C2CCC(=S)C2=C1S   ΔE = 38 ± 3 kJ/mol  ([1,5] hydrogen shift)
  O[C@]12C=C3CCC(=S)[C@@H]3[C@H]1S2   ΔE = 64 ± 3 kJ/mol


COC1(Cl)N=NSC1=N
  COC1(Cl)SC1=N.N#N   ΔE = -120 ± 3 kJ/mol  (loss of nitrogen)
  C=O.Nc1snnc1Cl   ΔE = -14 ± 3 kJ/mol  (loss of formaldehyde)
  CO/C(=N/N=S)C(=N)Cl   ΔE = 91 ± 3 kJ/mol
  C=O.N=c1s[nH]nc1Cl   ΔE = 47 ± 3 kJ/mol  (loss of formaldehyde)